Isomers by computed energy, kcal/mol (gas phase, no zero-point energy; best shapes found; machine-learned potential, ±0.5 kcal/mol)

isomer,energy
SC=C1OCO1,0
C1OC2(CS2)O1,2
S=CC1OCO1,6